Computed reactions, easiest found (gas phase, no zero-point energy; relative to separate molecules; products apart, ions in contact; closed-shell steps only; from a machine-learned potential)

product, reaction energy, barrier (eV)

Reactions of N/C(=C\C(Cl)CS)NP
NC(/C=C\CS)=[NH+]/P.[Cl-]	0.29 ± 0.03	0.58 ± 0.03  (dissociation)
N[C@]1(NP)C[C@H](Cl)CS1	-0.39 ± 0.03	1.17 ± 0.03
N/C(CC(Cl)CS)=[NH+]/[PH-]	0.58 ± 0.03	1.46 ± 0.03  ([1,4] hydrogen shift)
N/C(CC(Cl)CS)=N\P	-0.35 ± 0.03	2.12 ± 0.03  ([1,3] hydrogen shift)


Reactions of NC(=O)[C@H]1O[C@H]1C1CC1
NC(=O)C(C=O)C1CC1	-0.79 ± 0.03	2.23 ± 0.03
NC(=O)C(=O)CC1CC1	-0.99 ± 0.03	2.32 ± 0.03
NC(=O)CC(=O)C1CC1	-1.24 ± 0.03	2.56 ± 0.09
N/C(O)=C1\OC1C1CC1	1.68 ± 0.03	3.13 ± 0.03  ([1,3] hydrogen shift)
N/C(O)=C\OC=C1CC1	1.52 ± 0.03	3.82 ± 0.03


Reactions of C/C=C(/C)CC(C)(O)O
C=C(C)CC.CC(=O)O	0.04 ± 0.02	1.91 ± 0.02  (loss of acetic acid)
C/C=C(/C)CC(C)=O.O	0.41 ± 0.02	2.07 ± 0.02  (loss of water)
C/C=C(C)\C=C(\C)O.O	0.66 ± 0.02	2.80 ± 0.02  (loss of water)
C=C(C)CC.C=C(O)O	1.21 ± 0.02	3.03 ± 0.02
C=C(O)C/C(C)=C\C.O	0.93 ± 0.02	3.04 ± 0.02  (loss of water)
CC(=O)O.CC=C(C)C	0.00 ± 0.02	3.44 ± 0.02  (loss of acetic acid)


Reactions of CN(C#CON=S)C1CO1
CN=C=C(CC=O)ON=S	-2.02 ± 0.03	1.74 ± 0.03
CN(C#CON=S)CC=O	-0.81 ± 0.03	1.88 ± 0.03
CC(=O)N(C)C#CON=S	-1.93 ± 0.03	2.59 ± 0.09


Reactions of NC1CO1.P
PNC1CO1.[H][H]	0.43 ± 0.02	2.89 ± 0.02


Reactions of CC1(C(O)=S)NS1
CC1(C(=O)S)NS1	-0.06 ± 0.02	1.34 ± 0.02  ([1,3] hydrogen shift)
C/C(=[NH+]\[S-])C(O)=S	-0.40 ± 0.02	1.47 ± 0.09  (ring opening)
CC1=NSC1(O)S	0.42 ± 0.02	2.33 ± 0.02


Reactions of CCNCC(N)O
CCNCC=O.N	0.59 ± 0.02	1.72 ± 0.02  (loss of ammonia)
CCNCC=N.O	0.73 ± 0.02	2.47 ± 0.02  (loss of water)
CCN/C=C/N.O	0.77 ± 0.02	2.79 ± 0.02  (loss of water)
N=CO.[CH2-][NH2+]CC	3.27 ± 0.02	3.06 ± 0.02
CCN/C=C/O.N	0.92 ± 0.02	3.91 ± 0.02  (loss of ammonia)


Reactions of CCCC1=C(C)CO1
C=C(C)C(=O)CCC	-1.19 ± 0.01	1.26 ± 0.01  (ring opening)
C=C.C=C1OCC1C	0.98 ± 0.01	2.55 ± 0.02  (loss of ethylene)
C=O.CC#CCCC	0.88 ± 0.01	3.23 ± 0.02  (retro-[2+2] cycloaddition)